Computed reactant, transition state and product (gas phase, no zero-point energy; ±0.7 kcal/mol)

CCCC(N=O)C(C)C → C=CC.CCC/C=N/O (loss of propene)

Reactant (Å):
C -1.63 -1.49 2.72
C -0.38 -0.90 2.09
C -0.66 -0.35 0.69
C 0.55 0.32 0.05
N 1.54 -0.75 -0.24
O 2.61 -0.59 0.31
C 0.22 1.04 -1.26
C -0.35 0.13 -2.34
C 1.45 1.78 -1.79
H -2.41 -0.73 2.82
H -1.43 -1.89 3.71
H -2.04 -2.30 2.11
H 0.39 -1.67 2.03
H 0.02 -0.11 2.72
H -1.02 -1.16 0.05
H -1.47 0.39 0.75
H 1.01 1.02 0.75
H -0.54 1.78 -1.00
H -0.59 0.71 -3.23
H 0.37 -0.64 -2.63
H -1.26 -0.37 -2.02
H 2.24 1.08 -2.07
H 1.86 2.46 -1.03
H 1.19 2.37 -2.67

Transition state (Å), 45.1 kcal/mol above it:
C -1.83 -1.49 2.73
C -0.49 -1.03 2.17
C -0.62 -0.50 0.75
C 0.68 0.08 0.27
N 1.53 -0.70 -0.38
O 2.68 -0.11 -0.58
C 0.28 1.26 -1.44
C -0.41 0.34 -2.40
C 1.54 1.80 -1.77
H -2.53 -0.66 2.79
H -1.73 -1.91 3.73
H -2.28 -2.25 2.09
H 0.22 -1.86 2.17
H -0.07 -0.26 2.82
H -0.91 -1.30 0.08
H -1.40 0.27 0.72
H 1.09 0.93 0.82
H -0.36 1.83 -0.77
H -0.88 0.93 -3.18
H 0.32 -0.33 -2.87
H -1.17 -0.26 -1.92
H 2.33 0.94 -1.19
H 1.82 2.75 -1.31
H 1.87 1.67 -2.80

Product (Å), at +10.5 kcal/mol:
C -1.82 -1.74 3.29
C -0.61 -1.24 2.51
C -0.90 -1.12 1.02
C 0.28 -0.60 0.26
N 0.86 -1.34 -0.59
O 1.96 -0.76 -1.22
C 0.52 2.15 -2.00
C 0.09 1.20 -3.07
C 1.78 2.54 -1.80
H -2.66 -1.06 3.17
H -1.60 -1.83 4.35
H -2.14 -2.72 2.93
H 0.23 -1.92 2.65
H -0.30 -0.27 2.90
H -1.17 -2.10 0.60
H -1.75 -0.46 0.87
H 0.64 0.41 0.49
H -0.26 2.54 -1.36
H -0.63 1.67 -3.74
H 0.94 0.86 -3.66
H -0.40 0.32 -2.64
H 1.98 0.18 -1.00
H 2.03 3.24 -1.01
H 2.59 2.19 -2.43

Changing bonds at start, saddle and product (Å; atoms numbered as listed): C4-C7 1.54, 2.12, 3.57; C9-H22 1.09, 1.31, 2.50; O6-H22 2.93, 1.26, 0.97


C#CC1=NCCOCC1=O → C#C/C(=N/C=C)C(=O)CO

Reactant (Å):
C -2.91 -1.10 2.00
C -2.02 -0.78 1.25
C -0.94 -0.38 0.39
N -1.22 -0.14 -0.83
C -0.26 0.27 -1.84
C 1.20 0.40 -1.47
O 1.35 1.32 -0.40
C 1.48 0.65 0.83
C 0.41 -0.39 1.11
O 0.60 -1.23 1.96
H -3.70 -1.38 2.65
H -0.37 -0.42 -2.67
H -0.62 1.24 -2.20
H 1.75 0.79 -2.32
H 1.63 -0.57 -1.21
H 1.41 1.40 1.62
H 2.44 0.15 0.92

Transition state (Å), 64.2 kcal/mol above it:
C -2.81 -1.69 1.73
C -1.95 -1.14 1.09
C -0.92 -0.48 0.34
N -1.19 -0.17 -0.90
C -0.29 0.34 -1.81
C 1.14 0.12 -1.58
O 1.37 1.31 -0.61
C 1.33 0.88 0.78
C 0.31 -0.20 1.14
O 0.49 -0.71 2.23
H -3.56 -2.18 2.29
H -0.66 0.40 -2.82
H 0.32 1.55 -1.04
H 1.79 0.31 -2.43
H 1.42 -0.78 -1.03
H 1.10 1.77 1.35
H 2.32 0.52 1.06

Product (Å), at +7.6 kcal/mol:
C -2.98 -0.71 1.71
C -2.05 -0.59 0.95
C -0.89 -0.41 0.13
N -0.98 -0.42 -1.14
C 0.19 -0.30 -1.91
C 1.23 -1.13 -1.85
O 0.46 2.09 0.02
C 1.16 1.11 0.75
C 0.41 -0.21 0.91
O 0.82 -1.06 1.66
H -3.81 -0.82 2.35
H 0.14 0.49 -2.65
H -0.24 2.45 0.56
H 2.05 -1.02 -2.54
H 1.24 -1.96 -1.15
H 1.42 1.45 1.76
H 2.08 0.90 0.21

Changing bonds at start, saddle and product (Å; atoms numbered as listed): C5-H13 1.09, 1.56, 3.72; C6-O7 1.42, 1.55, 3.80; O7-H13 2.67, 1.16, 0.96